Easiest reactions found, calculated (electronic energies, gas phase; products apart; closed-shell steps only; machine-learned potential)

Start: C/C=C(\O)C(N)(CC)CC
1. C=C.CC/C(N)=C(/O)CC; ΔE 108 ± 3 kJ/mol   barrier 240 ± 3 kJ/mol
2. CC=C=O.CCC(N)CC; ΔE 97 ± 3 kJ/mol   barrier 419 ± 3 kJ/mol
3. CC#CC(N)(CC)CC.O; ΔE 119 ± 3 kJ/mol   barrier 473 ± 3 kJ/mol

---

Start: C/C=C(\C(=O)OC)C(C)Br
1. C=C/C(=C(\O)OC)C(C)Br; ΔE 108 ± 3 kJ/mol   barrier 170 ± 3 kJ/mol
2. Br.C=C/C(=C\C)C(=O)OC; ΔE 84 ± 3 kJ/mol   barrier 203 ± 3 kJ/mol
3. CC[C@@]1(C(=O)OC)C[C@H]1Br; ΔE 32 ± 3 kJ/mol   barrier 322 ± 9 kJ/mol
4. CO[C@@]1(O)/C(=C(\C)Br)[C@H]1C; ΔE 195 ± 3 kJ/mol   barrier 335 ± 9 kJ/mol
5. C=C[C@@]1([C@@H](C)Br)O[C@@H]1OC; ΔE 166 ± 3 kJ/mol   barrier 383 ± 3 kJ/mol

---

Start: C/C(=C\O)CCP
1. C[C@@H]1CCP[C@H]1O; ΔE -71 ± 2 kJ/mol   barrier 215 ± 9 kJ/mol